Calculated reactions, lowest barriers found (gas phase, electronic energies; relative to the pair in contact; products in contact)

Cc1ccc(CS(=O)(=O)Cl)cc1.[Br-]
  Cc1ccc(CS(=O)(=O)Br)cc1.[Cl-]   ΔE 24 ± 4 kJ/mol   Ea = 66 ± 4 kJ/mol
  Cc1ccc(CBr)cc1.O=S([O-])Cl   ΔE -29 ± 4 kJ/mol   Ea = 76 ± 4 kJ/mol
  O=S(=O)(Cl)Br.[CH2-]c1ccc(C)cc1   ΔE 176 ± 10 kJ/mol   Ea = 213 ± 9 kJ/mol

CCCS(=O)(=O)Cl.[Br-]
  CCCS(=O)(=O)Br.[Cl-]   ΔE 23 ± 3 kJ/mol   Ea = 66 ± 3 kJ/mol
  CCCBr.O=S([O-])Cl   ΔE -31 ± 3 kJ/mol   Ea = 81 ± 2 kJ/mol
  C=S(=O)([O-])Cl.CCBr   ΔE 154 ± 3 kJ/mol   Ea = 340 ± 2 kJ/mol

CS(=O)(=O)CS(=O)(=O)Cl.[Br-]
  CS(=O)(=O)CS(=O)(=O)Br.[Cl-]   ΔE 67 ± 3 kJ/mol   Ea = 94 ± 3 kJ/mol
  CS(=O)(=O)CBr.O=S([O-])Cl   ΔE -42 ± 3 kJ/mol   Ea = 125 ± 3 kJ/mol
  CBr.O=S([O-])CS(=O)(=O)Cl   ΔE 101 ± 3 kJ/mol   Ea = 167 ± 3 kJ/mol
  CS(=O)[O-].O=S(=O)(Cl)CBr   ΔE 121 ± 4 kJ/mol   Ea = 207 ± 4 kJ/mol
  C=S(C)(=O)[O-].O=S(=O)(Cl)Br   ΔE 204 ± 9 kJ/mol   Ea = 238 ± 9 kJ/mol

CC(C)CS(=O)(=O)Cl.[Br-]
  CC(C)CBr.O=S([O-])Cl   ΔE -32 ± 3 kJ/mol   Ea = 87 ± 3 kJ/mol
  O=S(=O)(Cl)Br.[CH2-]C(C)C   ΔE 234 ± 9 kJ/mol   Ea = 264 ± 9 kJ/mol

O=S(=O)(Cl)CS.[Br-]
  Br.C=S.O=S([O-])Cl   ΔE 48 ± 2 kJ/mol   Ea = 80 ± 2 kJ/mol
  O=S=O.SCBr.[Cl-]   ΔE -18 ± 3 kJ/mol   Ea = 102 ± 2 kJ/mol
  O=S([O-])Cl.SCBr   ΔE -21 ± 2 kJ/mol   Ea = 108 ± 2 kJ/mol
  O=S(=O)(Br)CS.[Cl-]   ΔE 126 ± 3 kJ/mol   Ea = 167 ± 3 kJ/mol
  O=S(=O)(Cl)Br.[CH2-]S   ΔE 197 ± 9 kJ/mol   Ea = 240 ± 9 kJ/mol
  O=S(=O)(Cl)CBr.[SH-]   ΔE 154 ± 3 kJ/mol   Ea = 307 ± 9 kJ/mol

O=S(=O)(Cl)CC(F)F.[Br-]
  FC(F)CBr.O=S([O-])Cl   ΔE -36 ± 3 kJ/mol   Ea = 96 ± 3 kJ/mol
  O=S(=O)(Br)CC(F)F.[Cl-]   ΔE 115 ± 3 kJ/mol   Ea = 154 ± 3 kJ/mol
  C=S(=O)([O-])Cl.FC(F)Br   ΔE 190 ± 3 kJ/mol   Ea = 390 ± 3 kJ/mol

O=S(=O)(Cl)CC(F)(F)F.[Br-]
  O=S(=O)(Br)CC(F)(F)F.[Cl-]   ΔE 23 ± 3 kJ/mol   Ea = 66 ± 3 kJ/mol
  Br.O=S([O-])(Cl)=CC(F)(F)F   ΔE 78 ± 3 kJ/mol   Ea = 86 ± 3 kJ/mol
  FC(F)(F)CBr.O=S([O-])Cl   ΔE -44 ± 3 kJ/mol   Ea = 92 ± 3 kJ/mol
  O=S(=O)(Cl)Br.[CH2-]C(F)(F)F   ΔE 186 ± 9 kJ/mol   Ea = 223 ± 9 kJ/mol
  F.O=S([O-])(Cl)=CC(F)(F)Br   ΔE 99 ± 3 kJ/mol   Ea = 245 ± 3 kJ/mol

O=S(=O)(Cl)COC(F)(F)F.[Br-]
  O=S(=O)(Br)COC(F)(F)F.[Cl-]   ΔE 23 ± 3 kJ/mol   Ea = 63 ± 3 kJ/mol
  FC(F)(F)OCBr.O=S([O-])Cl   ΔE -61 ± 3 kJ/mol   Ea = 68 ± 3 kJ/mol
  Br.O=S([O-])(Cl)=COC(F)(F)F   ΔE 106 ± 3 kJ/mol   Ea = 114 ± 3 kJ/mol
  O=S(=O)(Cl)CBr.[O-]C(F)(F)F   ΔE 1 ± 4 kJ/mol   Ea = 238 ± 3 kJ/mol
  C=O.FC(F)(F)Br.O=S([O-])Cl   ΔE 30 ± 4 kJ/mol   Ea = 338 ± 3 kJ/mol

CC(=O)OCS(=O)(=O)Cl.[Br-]
  CC(=O)OCBr.O=S([O-])Cl   ΔE -49 ± 3 kJ/mol   Ea = 65 ± 3 kJ/mol
  C=O.CC(=O)Br.O=S([O-])Cl   ΔE 23 ± 3 kJ/mol   Ea = 110 ± 3 kJ/mol
  CC(=O)OCS(=O)(=O)Br.[Cl-]   ΔE 112 ± 3 kJ/mol   Ea = 141 ± 3 kJ/mol
  O=S(=O)(Cl)Br.[CH2-]OC(C)=O   ΔE 196 ± 9 kJ/mol   Ea = 228 ± 9 kJ/mol
  CC(=O)[O-].O=S(=O)(Cl)CBr   ΔE 75 ± 3 kJ/mol   Ea = 263 ± 3 kJ/mol

O=S(=O)(Cl)CC1CO1.[Cl-]
  O=S(=O)(Cl)CC([O-])CCl   ΔE 44 ± 3 kJ/mol   Ea = 73 ± 3 kJ/mol
  ClCC1CO1.O=S([O-])Cl   ΔE -40 ± 3 kJ/mol   Ea = 88 ± 3 kJ/mol
  O=S(=O)(Cl)Cl.[CH2-]C1CO1   ΔE 212 ± 9 kJ/mol   Ea = 244 ± 9 kJ/mol
  C=S(=O)([O-])Cl.ClC1CO1   ΔE 133 ± 3 kJ/mol   Ea = 279 ± 3 kJ/mol

COCS(=O)(=O)Cl.[Cl-]
  COCCl.O=S([O-])Cl   ΔE -70 ± 2 kJ/mol   Ea = 40 ± 2 kJ/mol
  C=O.CCl.O=S([O-])Cl   ΔE -52 ± 2 kJ/mol   Ea = 120 ± 2 kJ/mol
  COC=S(=O)=O.Cl.[Cl-]   ΔE 90 ± 2 kJ/mol   Ea = 134 ± 2 kJ/mol

O=S(=O)(Cl)Cc1ccccc1.[Cl-]
  ClCc1ccccc1.O=S([O-])Cl   ΔE -51 ± 4 kJ/mol   Ea = 74 ± 4 kJ/mol
  Cl.O=S([O-])(Cl)=Cc1ccccc1   ΔE 66 ± 4 kJ/mol   Ea = 78 ± 4 kJ/mol
  C=C1C=CC=CC1Cl.O=S([O-])Cl   ΔE 84 ± 4 kJ/mol   Ea = 154 ± 4 kJ/mol
  O=S(=O)(Cl)Cl.[CH2-]c1ccccc1   ΔE 183 ± 9 kJ/mol   Ea = 223 ± 9 kJ/mol
  C=S(=O)([O-])Cl.Clc1ccccc1   ΔE 144 ± 4 kJ/mol   Ea = 268 ± 4 kJ/mol